Easiest reactions found, calculated (electronic energies, gas phase; reactants and products apart; closed-shell steps only; machine-learned potential)

C/C=C1\C[C@H]2C[C@]1([SiH3])[C@@H]2SC

| product | barrier (kJ/mol) | reaction energy (kJ/mol) |
|---|---|---|
| C/C=C1\C[C@H]2C[C@@H]1[SiH2][C@@H]2SC | 357 ± 9 | -129 ± 3 |

* * *

C1=C2COC1NO2

| product | barrier (kJ/mol) | reaction energy (kJ/mol) |
|---|---|---|
| O=C1CO[C@H]2N[C@@H]12 | 29 ± 9 | -434 ± 2 |
| N=COCC=C=O | 45 ± 2 | -463 ± 2 |

* * *

CC1NC1=S.SC1=CN1

| product | barrier (kJ/mol) | reaction energy (kJ/mol) |
|---|---|---|
| C[C@H]1N[C@H]1S[C@@]1(S)C=N1 | 25 ± 3 | -222 ± 3 |
| C[C@H]1[NH2+][C@H]1S[C@H]1N=C1[S-] | 66 ± 3 | -214 ± 3 |
| C[C@H]1N[C@]1(S)SC1=CN1 | 105 ± 3 | -99 ± 3 |

* * *

C=C(N)/C=C\C=C=S

| product | barrier (kJ/mol) | reaction energy (kJ/mol) |
|---|---|---|
| NC1=CC=CC(=S)C1 | 37 ± 2 | -134 ± 2 |

* * *

COC1(CF)CSNO1

| product | barrier (kJ/mol) | reaction energy (kJ/mol) |
|---|---|---|
| C=S=N.COC(=O)CF | 134 ± 3 | -24 ± 3 |
| CO.FCC1=CSNO1 | 299 ± 3 | +100 ± 3 |
| COC(C=S)(CF)ON | 302 ± 3 | +54 ± 3 |
| CONSCC(=O)CF | 309 ± 3 | +10 ± 3 |
| CO.F/C=C1/CSNO1 | 310 ± 3 | +125 ± 3 |

* * *

C/C=C/OCCO

| product | barrier (kJ/mol) | reaction energy (kJ/mol) |
|---|---|---|
| CCC1OCCO1 | 230 ± 1 | -52 ± 1 |
| C=CO/C=C/C.O | 317 ± 1 | +50 ± 1 |
| C/C=C/O.C=CO | 319 ± 1 | +55 ± 1 |
| C/C=C/OCC=O.[H][H] | 403 ± 1 | +117 ± 1 |

* * *

OC1=COC(O)OC1

| product | barrier (kJ/mol) | reaction energy (kJ/mol) |
|---|---|---|
| C=C(O)C=O.O=CO | 149 ± 1 | -35 ± 1 |
| O=COCC(O)C=O | 167 ± 2 | -56 ± 1 |
| O=CO/C=C(/O)CO | 190 ± 1 | -13 ± 1 |
| O=COC/C(O)=C\O | 194 ± 1 | -29 ± 1 |
| O[C@@]12CO[C@@H](OC1)O2 | 239 ± 2 | -21 ± 1 |

* * *

O=CN1N[C@H]2[C@@H]1[C@]2(F)C(=O)Br

| product | barrier (kJ/mol) | reaction energy (kJ/mol) |
|---|---|---|
| O=CN1N[C@@H]2OC(Br)=C(F)[C@@H]21 | 136 ± 3 | -18 ± 3 |
| N=CC(F)(/C=N\C=O)C(=O)Br | 200 ± 9 | -154 ± 3 |
| N=CC(F)(/C=N/C=O)C(=O)Br | 209 ± 9 | -156 ± 4 |
| O=C/N=C/[C@@H]1N[C@@]1(F)C(=O)Br | 228 ± 9 | -131 ± 3 |

* * *

C=CC(=C)C=N.ClCN1C=CS1

| product | barrier (kJ/mol) | reaction energy (kJ/mol) |
|---|---|---|
| N=CC1=CC[C@H]2SN(CCl)[C@H]2C1 | 90 ± 4 | -195 ± 4 |
| N=CC1=CC[C@H]2[C@@H](C1)SN2CCl | 90 ± 4 | -193 ± 4 |
| C=C/C(=C\[NH-])CC1C=[S+]N1CCl | 129 ± 9 | +104 ± 9 |

* * *

COC(C)C1=CCOCO1

| product | barrier (kJ/mol) | reaction energy (kJ/mol) |
|---|---|---|
| C=CC(=O)C(C)OC.C=O | 151 ± 2 | +74 ± 2 |
| C/C=C1\CCOCO1.C=O | 225 ± 2 | +58 ± 2 |
| COC(C)/C=C/COC=O | 401 ± 2 | -38 ± 2 |

* * *

C=CC1N=C1C.CC1(S)C=C1

| product | barrier (kJ/mol) | reaction energy (kJ/mol) |
|---|---|---|
| C=CC1=N[C@]1(C)[C@@H]1C[C@]1(C)S | 99 ± 3 | -223 ± 3 |
| C=C/C=N\C(C)SC1(C)C=C1 | 220 ± 3 | -142 ± 3 |

* * *

NC1(CBr)CC1

| product | barrier (kJ/mol) | reaction energy (kJ/mol) |
|---|---|---|
| CCC(=N)CBr | 262 ± 2 | -45 ± 2 |
| [NH3+]C1([CH-]Br)CC1 | 297 ± 2 | +277 ± 2 |
| [NH3+]C1(CBr)[CH-]C1 | 305 ± 2 | +290 ± 2 |